Isomers by computed energy, kJ/mol (gas phase, no zero-point energy; best shapes found)

CC1CCC2=C1OCC2 < C=CC1=C(CC)CCO1 < C/C=C1\CCO\C1=C\C ≈ C=CC(=O)/C(=C\C)CC < C=CC(=O)C1(CC)CC1 < C=C[C@]12OCC[C@H]1[C@@H]2C < C=C=C=C(CC)CCO < C=C[C-]1[O+]=CCC1CC
0, 32 ± 2, 38 ± 2, 38 ± 2, 58 ± 2, 96 ± 2, 178 ± 2, 210 ± 8

CCC1(O)CC=C(C)N1C < CCC(=O)CC/C(C)=N/C < C/C=C(\O)CC/C(C)=N/C < CC#CCC(O)(CC)NC < [CH2-]C1=CCC(O)(CC)[NH+]1C
0, 1 ± 3, 36 ± 3, 127 ± 3, 222 ± 3

CNC1(C=O)CC=CS1 < C/N=C(/C=O)C/C=C\S < C/N=C(\C=O)CCC=S < CNC1=COC(C=S)C1 < CNC(C=O)/C=C\C=S < CN[C@]12C=C[C@H](S1)[C@H]2O < CNC1=C([O-])[S+]=CCC1 < CNC(=C=O)C/C=C\S
0, 46 ± 3, 63 ± 3, 72 ± 3, 80 ± 3, 96 ± 3, 105 ± 9, 110 ± 3

CCC1(CC)CCBS1 < CCC(=CCBS)CC < C=CC(BS)(CC)CC
0, 74 ± 3, 109 ± 3